[R]C=CCCl with methanethiolate: calculated barriers against R (gas phase, no zero-point energy; relative to the pair in contact; products in contact; lowest routes found; from a machine-learned potential, ±0.03 eV)

R = 4-cyanophenyl: C[S-].N#Cc1ccc(/C=C/CCl)cc1 → C=CC(SC)c1ccc(C#N)cc1.[Cl-]

barrier relative to R = H, reaction energy (eV)
acetyl: -0.35, -1.25
isopropenyl: -0.20, -1.38
phenoxy: -0.10, -1.33
vinyl: -0.03, -1.22
aminomethyl: -0.02, -1.24
4-aminophenyl: -0.01, -1.21
H: 0.00, -1.29
methylthio: 0.03, -0.93
methylsulfinyl: 0.03, -1.31
4-cyanophenyl: 0.07, -1.30
carbamoyl: 0.24, -0.75
(R = H: 0.56 eV)